Computed reactant, transition state and product (gas phase, electronic energies; from a machine-learned potential, ±0.7 kcal/mol)

CC(=O)C=O.CS[O-] → [CH2-]SOC(C)(O)C=O (addition)

Start (Å)
C 1.6 1.3 0.8
C 0.8 0.8 -0.4
O 1.4 0.1 -1.2
C -0.6 1.3 -0.5
O -1.3 1.1 -1.5
S -1.9 -1.0 0.7
C -1.1 -2.2 -0.4
O -0.7 -0.0 1.1
H 2.3 2.1 0.5
H 0.9 1.7 1.6
H 2.2 0.5 1.2
H -0.8 2.1 0.2
H -1.9 -2.9 -0.7
H -0.7 -1.7 -1.3
H -0.3 -2.7 0.1

Saddle point (Å), 21.6 kcal/mol above the start
C 1.4 1.5 0.6
C 0.4 0.4 0.1
O 1.0 -0.4 -0.7
C -0.8 1.2 -0.5
O -1.0 1.4 -1.7
S -1.4 -1.2 1.0
C -0.9 -2.1 -0.4
O -0.1 -0.2 1.3
H 1.8 2.0 -0.2
H 0.9 2.2 1.2
H 2.1 1.0 1.2
H -1.5 1.6 0.3
H -1.6 -2.0 -1.3
H 0.2 -1.4 -0.7
H -0.7 -3.2 -0.2

Product (Å), +8.9 kcal/mol from the start
C 1.4 1.6 0.6
C 0.4 0.5 0.2
O 1.1 -0.4 -0.7
C -0.8 1.1 -0.4
O -1.0 1.3 -1.6
S -1.6 -1.3 0.9
C -1.4 -2.4 -0.3
O 0.1 -0.2 1.4
H 1.8 2.1 -0.3
H 0.9 2.3 1.2
H 2.2 1.1 1.1
H -1.5 1.6 0.3
H -1.5 -2.1 -1.4
H 0.6 -1.1 -0.8
H -1.0 -3.4 -0.2

Changing bonds at start, saddle and product (Å; atoms numbered as listed): C7–H14 1.09, 1.40, 2.37; C2–O8 2.33, 1.45, 1.36; O3–H14 2.77, 1.22, 0.96


C=C[C@@H](C)P(C)[C@H](Cl)[C@@H](C)Cl → C/C=C/C.C=P[C@H](Cl)[C@@H](C)Cl

Start (Å)
C 1.0 2.9 -1.0
C 0.3 2.0 -0.3
C 1.0 1.0 0.6
C 0.6 1.1 2.0
P 0.9 -0.8 -0.1
C 1.8 -0.6 -1.6
C -0.8 -1.1 -0.9
Cl -1.3 -0.1 -2.2
C -1.9 -1.4 0.1
C -1.6 -2.5 1.1
Cl -2.6 0.0 0.8
H 2.1 2.9 -1.1
H 0.4 3.7 -1.6
H -0.8 2.1 -0.2
H 2.1 1.1 0.5
H 1.1 0.3 2.6
H -0.5 0.9 2.2
H 0.9 2.0 2.4
H 1.8 -1.5 -2.2
H 2.9 -0.4 -1.4
H 1.5 0.3 -2.2
H -0.5 -2.1 -1.4
H -2.8 -1.8 -0.6
H -1.2 -3.4 0.7
H -0.9 -2.1 1.8
H -2.5 -2.7 1.7

Saddle point (Å), 44.7 kcal/mol above the start
C 1.1 2.3 -1.4
C 0.4 2.0 -0.2
C 1.0 1.3 0.8
C 0.4 1.2 2.2
P 0.9 -0.8 -0.1
C 1.8 -0.4 -1.6
C -0.7 -1.2 -0.9
Cl -1.4 -0.1 -2.1
C -1.9 -1.5 0.1
C -1.5 -2.5 1.1
Cl -2.6 -0.1 0.9
H 2.2 2.6 -1.3
H 0.6 2.8 -2.2
H -0.7 2.1 -0.2
H 2.1 1.3 0.8
H 0.7 0.2 2.7
H -0.7 1.2 2.2
H 0.8 2.0 2.8
H 1.3 -0.7 -2.6
H 2.8 -0.4 -1.6
H 1.4 1.1 -1.8
H -0.5 -2.1 -1.4
H -2.7 -1.9 -0.5
H -1.1 -3.4 0.6
H -0.7 -2.1 1.8
H -2.3 -2.8 1.7

Product (Å), +22.3 kcal/mol from the start
C 0.9 2.7 -1.5
C 0.2 2.4 -0.2
C 0.9 2.3 1.0
C 0.2 2.0 2.3
P 1.0 -1.3 -0.1
C 2.0 -1.0 -1.4
C -0.6 -1.8 -0.9
Cl -1.1 -0.6 -2.2
C -1.7 -2.0 0.1
C -1.4 -3.2 1.0
Cl -2.0 -0.6 1.0
H 2.0 2.8 -1.4
H 0.5 3.6 -2.0
H -0.8 2.3 -0.2
H 2.0 2.4 1.0
H 0.6 1.0 2.7
H -0.8 2.0 2.2
H 0.5 2.8 3.0
H 1.7 -1.1 -2.5
H 3.0 -0.8 -1.3
H 0.7 1.8 -2.2
H -0.4 -2.7 -1.5
H -2.6 -2.2 -0.5
H -1.2 -4.1 0.4
H -0.5 -3.0 1.5
H -2.2 -3.4 1.7

Bond lengths, start to saddle to product (Å; atoms in order): C3–P5 1.87, 2.21, 3.70; C6–H21 1.09, 1.58, 3.24; C1–H21 2.94, 1.25, 1.09


C1CCC(C2CO2)C1 → O=CCC1CCCC1

Start (Å)
C 1.7 0.5 -0.9
C 0.7 1.0 0.2
C -0.6 0.4 -0.3
C -0.3 -1.0 -1.0
C 1.3 -0.9 -1.2
C -1.7 0.3 0.7
C -1.4 -0.1 2.1
O -1.8 1.3 1.7
H 1.5 1.1 -1.8
H 2.7 0.6 -0.7
H 0.7 2.0 0.3
H 1.0 0.5 1.1
H -1.0 1.1 -1.1
H -0.5 -1.8 -0.3
H -0.8 -1.1 -1.9
H 1.8 -1.6 -0.5
H 1.5 -1.3 -2.2
H -2.7 -0.1 0.3
H -2.2 -0.6 2.7
H -0.4 -0.2 2.5

Saddle point (Å), 59.4 kcal/mol above the start
C 1.6 0.5 -1.1
C 0.7 0.9 0.1
C -0.7 0.2 -0.2
C -0.3 -0.9 -1.2
C 1.2 -1.0 -1.3
C -1.4 -0.3 1.0
C -1.3 0.4 2.3
O -1.1 1.7 2.1
H 1.3 1.1 -2.0
H 2.6 0.6 -0.9
H 0.6 1.9 0.3
H 1.1 0.4 1.0
H -1.3 1.0 -0.7
H -0.7 -1.9 -0.9
H -0.8 -0.7 -2.2
H 1.6 -1.6 -0.6
H 1.5 -1.3 -2.3
H -2.2 -1.0 0.8
H -2.4 0.3 2.7
H -0.7 -0.1 3.0

Product (Å), -22.8 kcal/mol from the start
C 1.7 0.5 -1.0
C 0.8 0.8 0.2
C -0.6 0.2 -0.1
C -0.2 -1.0 -1.1
C 1.3 -0.9 -1.3
C -1.4 -0.3 1.1
C -1.8 0.8 2.0
O -1.7 2.0 1.8
H 1.4 1.2 -1.8
H 2.7 0.7 -0.8
H 0.7 1.9 0.4
H 1.2 0.4 1.1
H -1.2 0.9 -0.7
H -0.6 -1.9 -0.7
H -0.7 -0.8 -2.1
H 1.8 -1.6 -0.5
H 1.6 -1.3 -2.2
H -2.3 -0.8 0.8
H -2.3 0.5 2.9
H -0.8 -1.0 1.7

Bond lengths, start to saddle to product (Å; atoms in order): C6–O8 1.43, 2.32, 2.40; C7–H20 1.08, 1.11, 2.11; C6–H20 2.21, 2.16, 1.10